Calculated reaction energies (gas phase, electronic energies; relative to the pair in contact; products in contact; machine-learned potential, ±0.8 kcal/mol)

Reactant: C=[N+]([O-])[O-].CSC(=O)CC(C)C
Product: C=[N+]([O-])OC(=O)CC(C)C.C[S-]
Reaction energy: 9.9 kcal/mol

Reactant: C=[N+]([O-])[O-].CSC(=O)CC(C)C
Product: CC(C)CC[N+](=O)[O-].C[S-].[C-]#[O+]
Reaction energy: 1.3 kcal/mol

Reactant: C=[N+]([O-])[O-].CSC(=O)CC(C)C
Product: CC(C)CC(=O)[S-].CC[N+](=O)[O-]
Reaction energy: -27.2 kcal/mol

Reactant: C=[N+]([O-])[O-].CSC(=O)CC(C)C
Product: C=[N+]([O-])OCC(C)C.C[S-].[C-]#[O+]
Reaction energy: 28.9 kcal/mol

Reactant: C=[N+]([O-])[O-].CSC(=O)CC(C)C
Product: CS[C@](C)([O-])C[C@H](C)C[N+](=O)[O-]
Reaction energy: -6.1 kcal/mol